Loss of hydrogen chloride, calculated barrier and reaction energy (gas phase, electronic energies; products apart; closed-shell steps only; machine-learned potential, ±0.02 eV)

(barrier, reaction energy; eV)
CC1(Cl)CCC1=O → CC1=CCC1=O.Cl: 2.63, 0.76
CO[C@H](CCl)[C@@H](C)O → C=C(OC)C(C)O.Cl: 2.71, 0.60
FCC#CC(P)CCl → C=C(P)C#CCF.Cl: 2.61, 0.63
CO/N=C(\Cl)CN(C)CO → CO/N=C1/CN(C)CO1.Cl: 2.02, 0.22
CC[C@](C)(Cl)[C@H](F)NC → C=C(CC)C(F)NC.Cl: 2.66, 0.99
C/C(Cl)=C(/N)Br → C=C=C(N)Br.Cl: 3.01, 1.58
CC[C@](C)(Cl)[C@@](C)(C#N)OC → C=C(CC)C(C)(C#N)OC.Cl: 2.38, 0.83
OC/N=C/C(O)Cl → Cl.O=C/C=N/CO: 1.60, 0.52
CC(Cl)(CCF)OCCl → C=C(CCF)OCCl.Cl: 1.67, 0.87
N[C@H]1NCC[C@@H]1Cl → Cl.NC1=CCCN1: 2.47, 0.52
CN1O[C@]2(C)[C@H](Cl)N[C@H]12 → CN1O[C@]2(C)C=N[C@H]12.Cl: 1.32, 0.84
CCC(C)(Cl)N=C=O → C=C(CC)N=C=O.Cl: 2.00, 0.78
NN/C=C(\F)C(O)Cl → Cl.NN/C=C(\F)C=O: 0.86, 0.20